Computed barriers and reaction energies (gas phase, electronic energies; products apart; closed-shell steps only)

N=CC1(N)CC[CH2:1]C1=[S:2] → N=CC1(N)CC[CH:1]=C1[SH:2] (rearrangement): broken C1–H3; formed S2–H3; ΔE = -1 ± 3 kJ/mol; Ea = 234 ± 3 kJ/mol

N=[CH:1][C:2]1(N)CCC[C:3]1=S → N=[C:1]=[C:2](N)CCC[CH:3]=S (rearrangement): broken C1–H4, C2–C3; formed C3–H4; ΔE = 130 ± 3 kJ/mol; Ea = 270 ± 3 kJ/mol

N=C[C:1]1(N)[CH2:2]CC[C:3]1=S → N=C/[C:1](N)=[CH:2]/CC[CH:3]=S (rearrangement): broken C1–C3, C2–H4; formed C3–H4; ΔE = 52 ± 3 kJ/mol; Ea = 291 ± 3 kJ/mol

N=C[C:1]1([NH2:2])C(=S)CC[CH2:3]1 → N=C[C:1](C(=S)CC[CH3:3])=[NH:2] (rearrangement): broken C1–C3, N2–H4; formed C3–H4; ΔE = 45 ± 3 kJ/mol; Ea = 436 ± 3 kJ/mol

C[C:3](/C=[N:4]/C)(CS)[CH2:2][CH3:1] → C/[C:3](=C/[NH:4]C)CS.[CH2:1]=[CH2:2] (loss of ethylene): broken C1–H5, C2–C3; formed N4–H5; ΔE = 127 ± 3 kJ/mol; Ea = 246 ± 3 kJ/mol

C[C:3](/C=[N:4]/C)(CS)[CH2:2][CH3:1] → C/[C:3](=C\[NH:4]C)CS.[CH2:1]=[CH2:2] (loss of ethylene): broken C1–H5, C2–C3; formed N4–H5; ΔE = 126 ± 3 kJ/mol; Ea = 249 ± 3 kJ/mol

CCC(C)(C[SH:3])/[CH:1]=[N:2]/C → CCC1(C)C[S:3][N:2](C)[CH2:1]1 (rearrangement): broken S3–H4; formed C1–H4, N2–S3; ΔE = 10 ± 3 kJ/mol; Ea = 312 ± 3 kJ/mol

CC[C:1](C)(/[CH:2]=N/C)[CH2:3][SH:4] → CC/[C:1](C)=[CH:3]/[SH:4].CN=[CH2:2] (fragmentation): broken C1–C2, C3–H5, S4–H6; formed C2–H6, S4–H5; ΔE = 110 ± 3 kJ/mol; Ea = 316 ± 9 kJ/mol

CC[C:1](C)(/C=N/C)[CH2:2][SH:3] → CC[CH:1](C)/C=N/C.[CH2:2]=[S:3] (fragmentation): broken C1–C2, S3–H4; formed C1–H4; ΔE = 118 ± 3 kJ/mol; Ea = 330 ± 3 kJ/mol

C[SiH2]N(O)[C:1]1=C[NH:2]1 → C[SiH2]N(O)[C:1]C=[NH:2] (ring opening): broken C1–N2; ΔE = -119 ± 2 kJ/mol; Ea = 42 ± 2 kJ/mol

C[SiH2:1]N(O)C1=[CH:2][NH:3]1 → C[SiH:1]1N(O)C(=[NH:3])[CH2:2]1 (rearrangement): broken Si1–H4, C2–N3; formed Si1–C2, C2–H4; ΔE = -313 ± 2 kJ/mol; Ea = 70 ± 2 kJ/mol

C[SiH2:1][N:2](O)C1=C[NH:3]1 → C[SiH2:1][NH+:3]1[CH-]/C1=[N:2]\O ([1,3] shift of a group): broken Si1–N2; formed Si1–N3; ΔE = -1 ± 2 kJ/mol; Ea = 110 ± 2 kJ/mol